Computed reactions, easiest found (gas phase, no zero-point energy; reactants and products apart; closed-shell steps only; from a machine-learned potential)

C=C(C)OCSNC
→ CN1SCOC1(C)C: barrier 230 ± 2 kJ/mol, energy change -74 ± 2 kJ/mol
→ C#CC.CNSCO: barrier 333 ± 2 kJ/mol, energy change 119 ± 2 kJ/mol
→ C=C=C.CNSCO: barrier 340 ± 2 kJ/mol, energy change 125 ± 2 kJ/mol


C=C=C(OC(N)(O)CN)SC
→ C=C=C(O)SC.NCC(N)=O: barrier 84 ± 3 kJ/mol, energy change -8 ± 3 kJ/mol
→ C=C=C(O)SC.N=C(O)CN: barrier 132 ± 3 kJ/mol, energy change 42 ± 3 kJ/mol
→ CSC(C)=C=O.NCC(N)=O: barrier 150 ± 3 kJ/mol, energy change -112 ± 3 kJ/mol
→ C=S.CC#COC(N)(O)CN: barrier 199 ± 3 kJ/mol, energy change 128 ± 3 kJ/mol


CCS[C@]1(C)N[C@@H]1CCF
→ CC1=NC1CCF.CCS: barrier 284 ± 3 kJ/mol, energy change 113 ± 3 kJ/mol
→ C=C1NC1CCF.CCS: barrier 317 ± 3 kJ/mol, energy change 146 ± 3 kJ/mol
→ C.CCSC1=NC1CCF: barrier 441 ± 3 kJ/mol, energy change 91 ± 3 kJ/mol  (loss of methane)


OCC(O)(CCBr)B1CNC1
→ Br.C=CC(O)(CO)B1CNC1: barrier 264 ± 3 kJ/mol, energy change 111 ± 3 kJ/mol  (loss of hydrogen bromide)
→ O.OC/C(=C\CBr)B1CNC1: barrier 296 ± 3 kJ/mol, energy change 64 ± 3 kJ/mol  (loss of water)


ClC#CCCBr.OCC1=NOC1
→ OCC1CON1C(Cl)=C=CCBr: barrier 142 ± 4 kJ/mol, energy change -70 ± 4 kJ/mol  (addition)
→ OCC1=CON1/C(=C/Cl)CCBr: barrier 169 ± 4 kJ/mol, energy change -125 ± 4 kJ/mol  (addition)
→ Cl/C(=C\CCBr)OCC1=NOC1: barrier 212 ± 4 kJ/mol, energy change -154 ± 4 kJ/mol  (addition)


C/C(Cl)=N/N
→ C=C=NN.Cl: barrier 228 ± 2 kJ/mol, energy change 158 ± 1 kJ/mol  (loss of hydrogen chloride)


COC(F)=C=O.OC1(S)C=CC1
→ CO/C(F)=C\O[C@H]1C=C[C@]1(O)S: barrier 151 ± 4 kJ/mol, energy change -109 ± 4 kJ/mol  (addition)


SC1=C2CC2=CC1
→ SC1=CCC2=C1C2: barrier 131 ± 2 kJ/mol, energy change -13 ± 2 kJ/mol  ([1,5] hydrogen shift)
→ SC1C=CC2=C1C2: barrier 131 ± 2 kJ/mol, energy change -1 ± 2 kJ/mol  ([1,5] hydrogen shift)
→ C#CC(=C)C(=C)S: barrier 243 ± 2 kJ/mol, energy change -128 ± 2 kJ/mol